Easiest reactions found, calculated (gas phase, electronic energies; closed-shell steps only)

Start: C=C/N=C(/CO)C(=C)CNO

| product | reaction energy (kcal/mol) | barrier (kcal/mol) | kind |
|---|---|---|---|
| OCC1=C(CNO)CCC=N1 | -20.3 ± 0.8 | 55.2 ± 2.1 | ring closure (ring of 6) |